Reactions found by calculation (gas phase, no zero-point energy; products apart; closed-shell steps only)

CC1(CO)CC/C1=[CH:3]/[S:2][CH3:1]>>CC1(CO)CCC1=[CH2:3].[CH2:1]=[S:2]
broken C1–H4, S2–C3; formed C3–H4
Ea = 77.2 ± 2.1 kcal/mol; reaction energy 28.4 ± 0.7 kcal/mol

CS/[CH:1]=[C:2]1/CCC1(C)C[OH:3]>>CS[C@H:1]1[C@H:2]2CC[C@]2(C)C[O:3]1
broken O3–H4; formed C1–O3, C2–H4
Ea = 78.6 ± 2.1 kcal/mol; reaction energy 18.0 ± 0.7 kcal/mol

CS/C=C1/CC[C:1]1(C)[CH2:2][OH:3]>>CS/C=C1/CC[CH:1]1C.[CH2:2]=[O:3]
broken C1–C2, O3–H4; formed C1–H4
Ea = 91.5 ± 0.7 kcal/mol; reaction energy 22.7 ± 0.7 kcal/mol